Calculated barriers (gas phase, no zero-point energy; ±0.5 kcal/mol)

reactant: CCC(=[CH2:1])[C:2](=C=O)[CH:3](C)[OH:4]
product: CCC([CH3:1])=[C:2]=C=O.C[CH:3]=[O:4]
bonds: broken C2–C3, O4–H5; formed C1–H5
barrier: 47.4 kcal/mol

reactant: C=C(CC)[C:1](=C=O)[CH:2](C)[OH:3]
product: C=C(CC)[CH:1]=C=O.C[CH:2]=[O:3]
bonds: broken C1–C2, O3–H4; formed C1–H4
barrier: 63.8 kcal/mol

reactant: CC[C:2](C(=C=O)C(C)[OH:3])=[CH2:1]
product: CC[C@H:2]1C(=C=O)[C@H](C)[O:3][CH2:1]1
bonds: broken O3–H4; formed C1–O3, C2–H4
barrier: 80.5 kcal/mol

reactant: C=[C:1](C(C(C)O)=[C:3]=O)[CH2:2]C
product: C=[C:1]=C(C(C)O)[C:3](=O)[CH2:2]C
bonds: broken C1–C2; formed C2–C3
barrier: 83.8 kcal/mol